Loss of hydrogen fluoride, calculated barrier and reaction energy (gas phase, electronic energies; products apart; closed-shell steps only; from a machine-learned potential)

barrier, reaction energy in kcal/mol
CC1COC(CF)=C1CF | C=C1OCC(C)=C1CF.F | 77 ± 1 | +4 ± 1
C/N=C(\C)OC(N)(F)OC | C/N=C(\C)OC(=N)OC.F | 34 ± 1 | +11 ± 1
CC(C)(O)CC(N)F | CC(C)(O)/C=C/N.F | 47 ± 1 | +18 ± 1
C=CN/C(F)=C/C([SiH3])CC | C=CN=C=CC([SiH3])CC.F | 55 ± 1 | +20 ± 1
C=C[C@@H](Cl)[C@H](C=O)N(C)F | C=C[C@@H](Cl)[C@H](C=O)N=C.F | 46 ± 1 | -34 ± 1
F[C@@H]1C[C@]1(F)NCP | F.FC1C=C1NCP | 55 ± 1 | +26 ± 1
C[C@@]1(O)O[C@H](N)[C@@]1(C)F | CC1=C(N)OC1(C)O.F | 75 ± 1 | +18 ± 1
C=C[C@@H](Cl)[C@H](C=O)N(C)F | C=CC(Cl)/C(C=O)=N\C.F | 44 ± 1 | -35 ± 1
CC1=NNC(F)N1 | Cc1nnc[nH]1.F | 25 ± 1 | -3 ± 1
F[C@@H]1C[C@]1(F)NCP | F.FC1=C(NCP)C1 | 62 ± 1 | +42 ± 1
F[C@@H]1C[C@]1(F)NCP | F.FC1C/C1=N/CP | 57 ± 1 | +23 ± 1
C/C(CF)=C(/N=S)C(C)C | Cc1csnc1C(C)C.F | 37 ± 2 | -50 ± 2
CN(C)N(CBr)C(C)(F)Cl | C=C(Cl)N(CBr)N(C)C.F | 43 ± 1 | +18 ± 1
C[C@@H](P)[C@H]1C[C@@]1(C)F | C[C@H]1P[C@]2(C)C[C@H]12.F | 85 ± 1 | +8 ± 1
CCC1(CF)CC1 | CC[C@]12C[C@H]1C2.F | 70 ± 1 | +30 ± 1